Easiest reactions found, calculated (gas phase, no zero-point energy; relative to the pair in contact; products in contact; closed-shell steps only; machine-learned potential, ±0.8 kcal/mol)

**NCc1ccccn1.O=[N+]=O**
→ NC[C@]12C=C[C@H](C=N1)O[N+]2=O: barrier 10.0 kcal/mol, reaction energy -8.5 kcal/mol  ([4+2] cycloaddition)

**CC#[O+].OB(O)c1ccccn1**
→ CC1=[O+][C@H]2C=C[C@]1(B(O)O)N=C2: barrier 21.1 kcal/mol, reaction energy 12.2 kcal/mol  ([4+2] cycloaddition)

**[Br-].[SiH3]c1ccccn1**
→ N=C1C=CC=C1[SiH3].[Br-]: barrier 107.8 kcal/mol, reaction energy 19.5 kcal/mol